Loss of hydrogen fluoride, calculated barrier and reaction energy (electronic energies, gas phase; products apart; closed-shell steps only; ±0.6 kcal/mol)

barrier, reaction energy in kcal/mol
CC(O)=C=C(F)CF → CC(=O)C#CCF.F: 33.7, +3.0
CC(F)PC(=O)O → C/C=P\C(=O)O.F: 52.9, +12.6
C[C@](F)(CN)[C@@]1(F)CN1 → CC(F)(CN)C1=NC1.F: 56.3, +22.1
C[C@](O)(F)C[C@](N)(O)Br → C/C(O)=C\C(N)(O)Br.F: 59.7, +26.9
C#C[C@]1(S)CC[C@@]1(F)CC → C#CC1(S)CC=C1CC.F: 65.7, +18.4
CCC(F)(F)CS → CC/C(F)=C/S.F: 65.9, +21.7
CC1(F)CNC1=N → C=C1CNC1=N.F: 66.1, +17.4
CCC(C)=C=C(F)F → C/C=C(\C)C#CF.F: 73.5, +26.2